Lowest calculated barriers found (electronic energies, gas phase; products apart; ±0.9 kcal/mol)

[BH3-]OC(=[OH+])CCOC

| product | barrier (kcal/mol) | reaction energy (kcal/mol) | kind |
|---|---|---|---|
| BOC(O)CCOC | 20 | -17 | [1,3] hydrogen shift |
| BOC1(O)CCOC1.[H][H] | 62 | 2 | loss of hydrogen |
| B.CCOC.O=C=O | 82 | 18 |  |

---

CP(C)CC(=O)OC(=O)CC(=O)O

| product | barrier (kcal/mol) | reaction energy (kcal/mol) | kind |
|---|---|---|---|
| C=C(O)OC(=O)CP(C)C.O=C=O | 33 | 8 | loss of carbon dioxide |
| CP(C)CC(=O)O/C(O)=C/C(=O)O | 65 | 3 | [1,3] hydrogen shift |
| CP(C)CC(=O)OC(=O)C=C=O.O | 72 | 29 | loss of water |
| CP(C)/C=C(\O)OC(=O)CC(=O)O | 73 | 16 | [1,3] hydrogen shift |
| CC(=O)OC(=O)CP(C)C.O=C=O | 74 | -11 | loss of carbon dioxide |